Isomers, calculated energies in kcal/mol (gas phase, electronic energies; best shapes found; machine-learned potential, ±0.6 kcal/mol)

isomer,energy
C=NC(C)(F)CBr,0.0
C=N[C@@H](Br)[C@H](C)F,4.5
C=NCC(C)(F)Br,4.8

---

isomer,energy
C[C@@H]1S[Si@](N)(Br)[C@H]1C,0.0
C/C=C(/C)S[SiH](N)Br,14.4
C[C@@H]1S[C@]1(C)[Si@H](N)Br,26.1
C/C(S)=C(/C)[SiH](N)Br,28.8
C=C([C@H](C)S)[Si@H](N)Br,31.9
C=C[C@](C)(S)[Si@H](N)Br,33.8

---

isomer,energy
C/C(O)=N\C(=O)CCl,0.0
OC1COC(CCl)=N1,12.4
OC1(CCl)N=CCO1,14.0
N=C(CCl)OCC=O,21.1
CO/C(CCl)=N\C=O,23.0
OC1CO/C(=C\Cl)N1,24.9

---

isomer,energy
CC(C)(S)C=O,0.0
COCC(C)=S,20.6
CO/C=C(\C)S,22.5